Computed reactions and their energies (gas phase, no zero-point energy; reactants and products apart; closed-shell steps only)

From C[C-]1[S+]2N(C)C12Br.O=C1CCNN1

| product | reaction energy (eV) | kind |
|---|---|---|
| C=C1SN(C)[C@]1(Br)O[C@@H]1CCNN1 | 0.34 ± 0.04 |  |


From COC(C)(C)OP

| product | reaction energy (eV) | kind |
|---|---|---|
| CC(C)=O.COP | 0.28 ± 0.02 | loss of acetone |
| C=C(C)OC.OP | 0.74 ± 0.02 |  |
| C=C(C)OP.CO | 0.95 ± 0.02 | loss of methanol |


From C[C@H]1S[C@@H](Cl)C1=O

| product | reaction energy (eV) | kind |
|---|---|---|
| CC=S.O=C=CCl | 1.65 ± 0.02 | retro-[2+2] cycloaddition |
| C/C=[S+]/C=C(/[O-])Cl | 0.94 ± 0.02 |  |
| CC1[S+]2[C-](Cl)C12O | 2.83 ± 0.02 |  |
| O=C1CCSC1Cl | -0.56 ± 0.02 |  |
| CC1=C(O)C(Cl)S1 | 0.52 ± 0.02 | [1,3] hydrogen shift |


From C#CC(=S)CO.FN1OSOC2=C1ON2

| product | reaction energy (eV) | kind |
|---|---|---|
| OCC(S)=C=CC12ON=C1OSON2F | -2.11 ± 0.05 | addition |


From C=N[C@H]1CC[C@H](OCO)O1

| product | reaction energy (eV) | kind |
|---|---|---|
| C=NC(O)CCC=O.C=O | 1.05 ± 0.03 | loss of formaldehyde |
| C=N[C@H]1CC[C@H](O)O1.C=O | 0.68 ± 0.03 | loss of formaldehyde |
| C=CC(O/C=N\C)OCO | 0.77 ± 0.03 |  |
| C/N=C/CCC(=O)OCO | -0.73 ± 0.03 |  |


From C=N/C(=C/C)CBr

| product | reaction energy (eV) | kind |
|---|---|---|
| CC1CN=C1CBr | 0.07 ± 0.02 | ring closure (ring of 4) |
| Br.C=CC(=C)N=C | 0.83 ± 0.02 | loss of hydrogen bromide |
| C=NC(=C)C(C)Br | -0.05 ± 0.02 | [1,3] shift of a group |
| CC1C/C1=N\CBr | 0.82 ± 0.02 |  |
| C=C/C(CBr)=N\C | 0.03 ± 0.02 | [1,5] hydrogen shift |